Calculated reactions, lowest barriers found (gas phase, no zero-point energy; reactants and products apart; closed-shell steps only)

product, reaction energy, barrier (kJ/mol)

CCCC#CBr
C=C.C=C=CBr	95 ± 2	240 ± 2  (loss of ethylene)
CC1C/C1=C\Br	-9 ± 2	331 ± 9
C=C=C(Br)CC	-30 ± 2	339 ± 9  ([1,3] shift of a group)

C[C@H](F)[C@H](O)N1CCC1=C=N
CC(F)C=O.N=C=C1CCN1	83 ± 3	170 ± 3

C=C(N)N(C)C(C)(C)N
C=C(C)N(C)C(=C)N.N	56 ± 3	288 ± 3  (loss of ammonia)
[CH-]=C(N)[NH+](C)C(C)(C)N	270 ± 3	295 ± 3  ([1,3] hydrogen shift)
CC/C(N)=N/C(C)(C)N	-89 ± 3	319 ± 3  ([1,3] shift of a group)

CO[C@H](C)O[C@H](C)O
CC=O.CC=O.CO	111 ± 1	153 ± 1
CC=O.COC(C)O	50 ± 1	207 ± 1  (loss of acetaldehyde)
C=CO.COC(C)O	89 ± 1	293 ± 1
C.CC(=O)O.CC=O	-27 ± 1	363 ± 2
C.COC(C)OC=O	0 ± 1	363 ± 1  (loss of methane)

CCSCC(CN)SC
CCSC[C-](C[NH3+])SC	242 ± 3	272 ± 3  ([1,3] hydrogen shift)
CCSC/C=C/N.CS	73 ± 3	313 ± 9  (loss of methanethiol)
C=N.CCSCCSC	100 ± 3	442 ± 3

CC(C)=C(CF)NN
C=C(C)C(=N)CF.N	-53 ± 2	212 ± 9  (loss of ammonia)
C=C(C)C(=C)NN.F	30 ± 2	252 ± 3  (loss of hydrogen fluoride)
CC(C)/C(CF)=N/N	-44 ± 2	253 ± 2  ([1,3] hydrogen shift)
CC(C)/C(CF)=[NH+]/[NH-]	54 ± 2	297 ± 2  ([1,4] hydrogen shift)
CC(C)=C=NN.CF	111 ± 2	440 ± 2  (loss of fluoromethane)

CSCC(=S)S.CSN=C=N
CSCC(=S)S/C(N)=N\SC	-104 ± 3	58 ± 3  (addition)
CSCC(=S)SC(=N)NSC	-85 ± 3	65 ± 3  (addition)
CS/C=C(\S)SC(=N)NSC	-71 ± 3	133 ± 3  (addition)

NCC(Cl)C(=O)Cl
Cl.O=C1NCC1Cl	54 ± 2	135 ± 2  (loss of hydrogen chloride)
C=N.O/C(Cl)=C/Cl	181 ± 2	199 ± 2
O[C@]1(Cl)NC[C@H]1Cl	75 ± 2	229 ± 2
O[C@]1(Cl)NC[C@@H]1Cl	73 ± 2	229 ± 2
Cl.N/C=C/C(=O)Cl	14 ± 2	273 ± 2  (loss of hydrogen chloride)
NC/C(Cl)=C(\O)Cl	75 ± 2	326 ± 2  ([1,3] hydrogen shift)

C#C[C@]1(O)C[C@]1(N)SC
C=C=C(O)CC(=N)SC	-77 ± 3	160 ± 9
C=C1O[C@]12C[C@]2(N)SC	54 ± 3	325 ± 3

C=C/N=C\CCCC
C/C=N\C=C\CCC	-11 ± 2	171 ± 2  ([1,5] hydrogen shift)
CCCC1CC=NC1	-80 ± 2	293 ± 2
CC1CCC=NCC1	-74 ± 2	383 ± 2

C=C(ON)C(C)(Cl)O[SiH2]C
C=C(ON)C(=C)O[SiH2]C.Cl	68 ± 3	147 ± 3  (loss of hydrogen chloride)
C[Si@H]1C[C@@H](ON)[C@](C)(Cl)O1	-111 ± 3	283 ± 3

CC1OCNC(C(=O)Br)=C1F
C/C=C(\F)C(=N)C(=O)Br.C=O	106 ± 3	177 ± 3  (retro-[4+2] cycloaddition)
C/C=C(/F)C(=N)C(=O)Br.C=O	123 ± 3	196 ± 3  (retro-[4+2] cycloaddition)
Br.CC1=C(F)C(=C=O)NCO1	148 ± 3	225 ± 3  (loss of hydrogen bromide)
C[C@H]1OCN=C2[C@@](O)(Br)[C@@]21F	229 ± 3	264 ± 3
C[C@H]1OCN=C2[C@@]1(F)[C@@]2(O)Br	236 ± 3	268 ± 3
C=N/C(C(=O)Br)=C(/F)C(C)O	54 ± 3	278 ± 3
CC1=C=C(C(=O)Br)NCO1.F	180 ± 3	399 ± 3  (loss of hydrogen fluoride)